Lowest calculated barriers found (gas phase, electronic energies; reactants and products apart; closed-shell steps only; machine-learned potential)

C=C1C=NCC(=O)C1N

| product | reaction energy (kJ/mol) | barrier (kJ/mol) |
|---|---|---|
| CC1=CN=CC(=O)C1N | -1 ± 3 | 257 ± 3 |
| C=C=CNCC(=O)C=N | 157 ± 3 | 295 ± 3 |
| C=C1C=NCC(O)=C1N | -12 ± 3 | 304 ± 3 |
| C[C@]12C=NCC(=O)[C@H]1N2 | 45 ± 3 | 313 ± 3 |
| C=C(C=N)/C=N\C[C]O | 306 ± 3 | 345 ± 3 |
| C=C/C=N\CC(=O)C=N | 93 ± 3 | 463 ± 3 |

NN.O=C=CCCl

| product | reaction energy (kJ/mol) | barrier (kJ/mol) |
|---|---|---|
| C=CC(=O)NN.Cl | -113 ± 2 | 72 ± 2 |

CCNCCC(C)=N

| product | reaction energy (kJ/mol) | barrier (kJ/mol) |
|---|---|---|
| CCN1CCC1(C)N | 30 ± 2 | 254 ± 2 |
| C=C(N)CCNCC | 15 ± 2 | 292 ± 2 |
| CCNC/C=C(/C)N | 7 ± 2 | 296 ± 2 |
| C.C=NCCC(C)=N | 69 ± 2 | 369 ± 9 |
| CC#N.CCNCC | 24 ± 2 | 422 ± 3 |